Isomers, calculated energies in kcal/mol (gas phase, electronic energies; best shapes found; ±0.6 kcal/mol)

C[C@@]1(F)COC(=O)[C@@H]1F < F[C@@H]1[C@H]2OC[C@]1(F)CO2 < O=CC(F)C1(F)COC1 < O/C=C(/F)C1(F)COC1
0.0, 24.8, 41.7, 50.2

---

O=C(S)C(=O)Cl < O=C(Cl)C(O)=S < O=C1SC1(O)Cl
0.0, 3.1, 23.7

---

C=C(O)C(=O)C(C)N(C)N < C=C(O)[C@@]1(O)NN(C)[C@@H]1C < C[C@@H](N(C)N)[C@@]1(O)CC1=O
0.0, 15.3, 33.5

---

CC(Br)N(C)C=O < C/N=C/OC(C)Br < C/N=C/OCCBr
0.0, 17.5, 20.4

---

C[C@]1(N)CO[C@@](C)(O)C1=O < CC(=O)C(=O)C(C)(N)CO < CC(N)(CO)C(=O)CC=O < CC(=O)[C@@]1(O)N[C@]1(C)CO < CC(=O)[C@@]1(O)N[C@@]1(C)CO
0.0, 5.0, 7.5, 20.2, 22.0

---

N[C@@H]1OCC(=S)[C@H]1S < C=C1SN[C@@H](O)[C@@H]1S < C[C@@]1(SN)S[C@@H]1C=O < C=C(SN)C(S)C=O < C=C(SN)[C@@H]1S[C@@H]1O
0.0, 3.1, 6.1, 11.2, 14.1